Isomers by computed energy, kJ/mol (gas phase, electronic energies; best shapes found; machine-learned potential, ±3 kJ/mol)

isomer,energy
CO[C@]1(O)NC(=O)OC[C@@H]1Cl,0
CO/C(=N\C(=O)O)C(Cl)CO,49
CO[C@](O)(N=C=O)[C@@H](Cl)CO,60

---

isomer,energy
C=CC1=NC(C)COC1=O,0
C=CCOC(=O)C(=N)C=C,69
C=C=C(NC(=C)C)C(=O)O,73
C=C=C1NC(C)COC1=O,83
C=CC(=C=O)NC(C)C=O,130
C=C=C(/N=C/C)C(=O)OC,130
C=C=C(C=O)NC(C)C=O,140
C#CC1=C(O)OCC(C)N1,160

---

isomer,energy
C[C@]12C[C@H](CN1)[C@H](F)[C@]2(N)F,0
C[C@]1(C(=N)F)C[C@@H](CF)CN1,36
C[C@@H]1C[C@@H]([C@H](F)C(=N)F)CN1,45
C=N[C@]1(C)CC[C@H](F)[C@]1(N)F,49

---

isomer,energy
C[C@H]1COC[C@@](C)(S)N1,0
C=C(C)NC(C)(S)CO,27
COCC(C)/N=C(/C)S,50
C[C@H]1COC[C@@](C)([S-])[NH2+]1,72
C=CCOCC(C)(N)S,76

---

isomer,energy
C=C(C(=O)F)C(=O)OC=O,0
O=C=C(C=O)COC(=O)F,37
O=COC1=C(C(=O)F)CO1,114
O=COC(=O)C1=C(F)OC1,137
O=C=C1COC1(F)OC=O,150
O=COC1(F)OC=C1C=O,172
O=COC#CCOC(=O)F,178

---

isomer,energy
O=C1COC(CBr)=C1O,0
O=C1C(O)=COC1CBr,8
O=C1COC(CBr)C1=O,42
O=C(/C=C/Br)C(=O)CO,46
O=C1[C@H]2OC[C@]1(O)[C@@H]2Br,129